Calculated barriers (electronic energies, gas phase; relative to separate molecules; from a machine-learned potential, ±0.6 kcal/mol)

Reactant: O.O=C(O)CCC(=O)F
Product: F.O=C(O)CCC(=O)O
Barrier: 33.7 kcal/mol

Reactant: O.O=C(O)CCC(=O)F
Product: OC1(O)CCC(O)(F)O1
Barrier: 36.8 kcal/mol

Reactant: O.O=C(O)CCC(=O)F
Product: O=C(O)CCC(O)(O)F
Barrier: 40.0 kcal/mol